Isomers by computed energy, eV (gas phase, no zero-point energy; best shapes found; ±0.03 eV)

| isomer | energy |
|---|---|
| C=CCC1(C)COC1=O | 0.00 |
| C=C(C)C/C=C\OC=O | 0.23 |
| C[C@]12CC=CO[C@H]1OC2 | 0.61 |
| CC1(/C=C\C=O)COC1 | 1.21 |

| isomer | energy |
|---|---|
| O[C@H]1C[C@@H](CCCl)CS1 | 0.00 |
| CC(CCCl)CSC=O | 0.11 |
| O=CCC(CS)CCCl | 0.50 |
| C=C(CCCl)CC(O)S | 0.84 |
| O/C=C/C(CS)CCCl | 0.86 |

| isomer | energy |
|---|---|
| CCCN(C)C=O | 0.00 |
| CNCC(C)C=O | 0.74 |
| C[C@H]1CN(C)[C@H]1O | 1.07 |

| isomer | energy |
|---|---|
| CC(C)(Cl)C(=N)CCN | 0.00 |
| CC(C)(Cl)/C(N)=C/CN | 0.01 |
| CC(C)(Cl)/C(N)=[C-]/C[NH3+] | 3.35 |